Computed reactions, easiest found (gas phase, electronic energies; reactants and products apart; closed-shell steps only)

Reactant: C#C[C@](C)(S)[C@H](N)OC
Product: C=C=C(C)S.COC=N
Barrier: 197 ± 3 kJ/mol
Reaction energy: +37 ± 3 kJ/mol

Reactant: C#C[C@](C)(S)[C@H](N)OC
Product: C#CC(C)(S)C=N.CO
Barrier: 250 ± 3 kJ/mol
Reaction energy: +76 ± 3 kJ/mol

Reactant: C#C[C@](C)(S)[C@H](N)OC
Product: C=C1S[C@]1(C)[C@H](N)OC
Barrier: 259 ± 3 kJ/mol
Reaction energy: -52 ± 3 kJ/mol

Reactant: C#C[C@](C)(S)[C@H](N)OC
Product: COC(N)C(C)=C=CS
Barrier: 260 ± 3 kJ/mol
Reaction energy: -11 ± 3 kJ/mol

Reactant: C#C[C@](C)(S)[C@H](N)OC
Product: C#CC(=C)C(N)OC.S
Barrier: 274 ± 9 kJ/mol
Reaction energy: +81 ± 3 kJ/mol

Reactant: C#C[C@](C)(S)[C@H](N)OC
Product: C=C1N[C@H](OC)[C@@]1(C)S
Barrier: 391 ± 9 kJ/mol
Reaction energy: -46 ± 3 kJ/mol

Reactant: C#N.SCCl
Product: N=CSCCl
Barrier: 212 ± 2 kJ/mol
Reaction energy: -42 ± 1 kJ/mol

Reactant: C#N.SCCl
Product: N=CC(S)Cl
Barrier: 381 ± 2 kJ/mol
Reaction energy: -34 ± 1 kJ/mol

Reactant: N#CCN=[N+]=[N-].O=COO
Product: N#CC/N=N/N=O.O=CO
Barrier: 178 ± 3 kJ/mol
Reaction energy: -63 ± 3 kJ/mol

Reactant: N#CCN=[N+]=[N-].O=COO
Product: N#CC/N=[N+](/N=C\[O-])OO
Barrier: 283 ± 3 kJ/mol
Reaction energy: +189 ± 3 kJ/mol